Computed reactions, easiest found (gas phase, no zero-point energy; machine-learned potential, ±3 kJ/mol)

reaction, barrier, reaction energy (kJ/mol)
C=CC1CC(=O)C(=S)NC1=O>>C=CC1CC(=O)C(=S)N=C1O  195  70
C=CC1CC(=O)C(=S)NC1=O>>C[C@@H]1SC2=NC(=O)[C@H]1CC2=O  315  151
C=CC1CC(=O)C(=S)NC1=O>>C=C[C@@H]1C[C@]2(O)SC2=NC1=O  359  174
C=CC1CC(=O)C(=S)NC1=O>>C=CCCC(=O)C(=S)N=C=O  448  59